Lowest calculated barriers found (gas phase, no zero-point energy; reactants and products apart; closed-shell steps only; from a machine-learned potential)

Reactions of CCC1=NN2C[C@H]2[C@@H]1CF
- CCC1=C(CF)CCN=N1: energy change -26 ± 3 kJ/mol; activation energy 202 ± 3 kJ/mol
- CCC1N=NCC=C1CF: energy change -20 ± 3 kJ/mol; activation energy 204 ± 3 kJ/mol
- CC[C@@H]1N=NC=C[C@@H]1CF: energy change -14 ± 3 kJ/mol; activation energy 216 ± 3 kJ/mol
- CCC1=N[NH+]2[CH-]C2C1CF: energy change 204 ± 3 kJ/mol; activation energy 282 ± 3 kJ/mol  ([1,2] hydrogen shift)
- CCC1(CF)C=CCN=N1: energy change -23 ± 3 kJ/mol; activation energy 286 ± 3 kJ/mol
- C=C1N=N[C@H](CC)[C@H]1CF: energy change -48 ± 3 kJ/mol; activation energy 302 ± 3 kJ/mol

* * *

Reactions of C/N=C/C(C)(CN)[SiH2]C
- C=N.CN/C=C(\C)[SiH2]C: energy change 98 ± 3 kJ/mol; activation energy 189 ± 3 kJ/mol
- C/N=C/C(C)[SiH2]C.C=N: energy change 94 ± 3 kJ/mol; activation energy 411 ± 3 kJ/mol

* * *

Reactions of C=C(CO)CC(O)OC
- C=C(C)CO.COC=O: energy change 1 ± 2 kJ/mol; activation energy 184 ± 2 kJ/mol
- C=C(CO)CC=O.CO: energy change 58 ± 2 kJ/mol; activation energy 202 ± 2 kJ/mol  (loss of methanol)
- C=C(/C=C/OC)CO.O: energy change 71 ± 2 kJ/mol; activation energy 286 ± 2 kJ/mol  (loss of water)
- CO[C@H]1C[C@@H](CO)CO1: energy change -35 ± 2 kJ/mol; activation energy 323 ± 2 kJ/mol
- C=CCC(O)OC.C=O: energy change 82 ± 2 kJ/mol; activation energy 380 ± 2 kJ/mol  (loss of formaldehyde)
- C[C@]1(CO)CO[C@@H](O)C1: energy change -92 ± 2 kJ/mol; activation energy 412 ± 2 kJ/mol

* * *

Reactions of CC#CNSC.CC1=NN2CC12
- CSN=C=C(C)[C@]1(C)NN2C[C@H]21: energy change -141 ± 4 kJ/mol; activation energy 71 ± 4 kJ/mol  (addition)
- C=C=C(NSC)[C@]1(C)NN2C[C@H]21: energy change -90 ± 4 kJ/mol; activation energy 124 ± 4 kJ/mol  (addition)
- CSN[C][C@H](C)[C@]12CN1N=C2C: energy change -42 ± 4 kJ/mol; activation energy 233 ± 4 kJ/mol  (addition)

* * *

Reactions of CC1CS1.[NH2+]=C([BH2-]Br)CS
- CC(C)S[BH-](Br)C(=[NH2+])CS: energy change -154 ± 3 kJ/mol; activation energy 228 ± 3 kJ/mol

* * *

Reactions of CN/C=C(\O)PO
- CNC/C(O)=[PH+]\[O-]: energy change 71 ± 2 kJ/mol; activation energy 204 ± 2 kJ/mol  ([1,4] hydrogen shift)
- CN/C=C\O.O=P: energy change 131 ± 2 kJ/mol; activation energy 207 ± 2 kJ/mol
- CNC=C=PO.O: energy change 79 ± 2 kJ/mol; activation energy 279 ± 2 kJ/mol  (loss of water)
- C/N=C/C(=O)PO.[H][H]: energy change 99 ± 2 kJ/mol; activation energy 320 ± 2 kJ/mol  (loss of hydrogen)